Calculated reaction path (gas phase, electronic energies; from a machine-learned potential, ±0.6 kcal/mol)

C=C/C(C=O)=N/C1CC1 → C=C/C(=C/O)N=C1CC1 ([1,5] hydrogen shift)

18
reactant, positions in Å
C -1.116 0.634 3.112
C -1.232 0.213 1.847
C -0.178 0.295 0.833
C 1.040 1.114 1.168
O 2.172 0.808 0.874
N -0.384 -0.291 -0.289
C 0.551 -0.262 -1.350
C -0.072 -0.292 -2.725
C 0.581 -1.520 -2.186
H -1.937 0.526 3.805
H -0.209 1.082 3.494
H -2.146 -0.255 1.503
H 0.837 2.054 1.709
H 1.485 0.266 -1.228
H 0.432 0.262 -3.501
H -1.151 -0.270 -2.752
H 1.541 -1.812 -2.582
H -0.057 -2.322 -1.851

18
transition state, 41 kcal/mol above the reactant
C -1.189 0.454 3.083
C -1.394 0.554 1.767
C -0.341 0.420 0.756
C 0.967 0.887 1.004
O 1.901 0.813 0.133
N -0.716 0.194 -0.506
C 0.225 -0.051 -1.434
C 0.007 -0.582 -2.788
C 0.883 -1.355 -1.807
H -2.004 0.561 3.782
H -0.206 0.254 3.491
H -2.390 0.706 1.372
H 1.130 1.542 1.857
H 1.320 0.553 -0.878
H 0.514 -0.108 -3.616
H -0.969 -0.990 -3.012
H 1.951 -1.374 -1.971
H 0.469 -2.246 -1.353

18
product, 17 kcal/mol relative to the reactant
C -1.116 0.220 2.873
C -1.271 0.748 1.656
C -0.225 0.799 0.632
C 1.049 1.098 0.931
O 2.071 1.233 0.046
N -0.690 0.678 -0.709
C -0.195 -0.246 -1.412
C -0.217 -0.920 -2.701
C 0.681 -1.414 -1.531
H -1.913 0.257 3.600
H -0.191 -0.258 3.164
H -2.226 1.168 1.365
H 1.346 1.322 1.944
H 1.721 1.108 -0.841
H 0.277 -0.456 -3.543
H -1.083 -1.517 -2.949
H 1.749 -1.264 -1.623
H 0.391 -2.322 -1.022

Changing bonds at start, saddle and product (Å; atoms numbered as listed): C7-H14 1.08, 1.37, 2.41; O5-H14 2.28, 1.19, 0.96


C/N=C(/OCO)C(=N)NC → C/N=C(N)\C(=N/C)OCO ([1,3] hydrogen shift)

21
reactant, positions in Å
C -2.075 0.917 -0.625
N -0.983 0.029 -0.986
C -0.214 -0.397 -0.077
O 0.843 -1.185 -0.353
C 1.021 -1.510 -1.738
O 2.191 -2.237 -1.847
C -0.318 -0.137 1.402
N -1.148 -0.736 2.170
N 0.548 0.793 1.891
C 1.246 1.746 1.055
H -1.960 1.848 -1.178
H -2.139 1.139 0.443
H -3.016 0.468 -0.940
H 1.137 -0.597 -2.315
H 0.140 -2.055 -2.078
H 2.078 -3.068 -1.381
H -1.679 -1.425 1.645
H 0.381 1.034 2.853
H 1.993 2.255 1.658
H 0.583 2.496 0.617
H 1.765 1.227 0.252

21
transition state, 45 kcal/mol above the reactant
C -1.738 1.055 -0.829
N -0.739 0.041 -1.118
C -0.060 -0.435 -0.163
O 0.869 -1.391 -0.349
C 1.007 -1.848 -1.703
O 2.030 -2.773 -1.731
C -0.142 -0.048 1.273
N -0.797 -0.677 2.241
N 0.385 1.025 1.818
C 0.827 2.210 1.119
H -1.465 1.977 -1.341
H -1.869 1.266 0.235
H -2.692 0.726 -1.237
H 1.289 -1.014 -2.338
H 0.046 -2.253 -2.023
H 1.754 -3.554 -1.247
H -0.918 -1.679 2.205
H -0.231 0.405 2.847
H 1.744 2.582 1.569
H 0.075 3.000 1.173
H 1.019 1.991 0.067

21
product, -1 kcal/mol relative to the reactant
C -1.685 1.216 -0.824
N -0.749 0.131 -1.052
C -0.072 -0.317 -0.083
O 0.792 -1.344 -0.238
C 0.881 -1.871 -1.570
O 1.880 -2.824 -1.582
C -0.087 0.133 1.356
N -0.669 -0.790 2.205
N 0.319 1.253 1.795
C 0.871 2.235 0.884
H -1.342 2.096 -1.365
H -1.817 1.477 0.228
H -2.649 0.932 -1.241
H 1.166 -1.076 -2.252
H -0.096 -2.265 -1.847
H 1.590 -3.582 -1.071
H -0.509 -1.752 1.955
H -0.495 -0.590 3.177
H 1.835 2.560 1.272
H 0.220 3.109 0.861
H 1.011 1.877 -0.140

Bond lengths, start to saddle to product (Å; atoms in order): N9-H18 1.01, 1.35, 2.44; N8-H18 2.44, 1.36, 1.01


NC#CC1=NCC1 → C=NC(=C)C#CN (ring opening)

13
reactant, positions in Å
N 0.491 0.152 3.427
C 0.282 0.203 2.096
C 0.165 0.268 0.894
C 0.011 0.282 -0.513
N 0.096 1.288 -1.329
C -0.174 0.385 -2.487
C -0.277 -0.811 -1.508
H -0.006 -0.581 3.905
H 0.414 1.039 3.897
H -1.087 0.651 -3.016
H 0.659 0.351 -3.185
H 0.495 -1.572 -1.601
H -1.253 -1.282 -1.420

13
transition state, 36 kcal/mol above the reactant
N 0.715 -0.363 3.401
C 0.311 -0.229 2.124
C 0.000 -0.127 0.959
C -0.333 0.020 -0.412
N -1.065 -0.839 -1.113
C -0.584 -0.584 -2.366
C 0.067 1.089 -1.268
H 0.515 0.424 3.996
H 0.479 -1.243 3.830
H -1.259 -0.637 -3.217
H 0.458 -0.775 -2.576
H 0.965 1.674 -1.094
H -0.739 1.611 -1.764

13
product, 0 kcal/mol relative to the reactant
N 0.734 -0.694 3.223
C 0.369 -0.298 1.981
C 0.116 0.051 0.853
C -0.229 0.434 -0.477
N -1.150 -0.431 -1.120
C -0.811 -0.887 -2.257
C 0.204 1.566 -1.056
H 0.559 -0.009 3.940
H 0.374 -1.598 3.481
H -1.512 -1.514 -2.795
H 0.159 -0.675 -2.711
H 0.866 2.231 -0.525
H -0.149 1.849 -2.036

Bond lengths, start to saddle to product (Å; atoms in order): C6-C7 1.55, 2.10, 2.91